Calculated start, saddle point and product (gas phase, electronic energies; ±0.7 kcal/mol)

C=C=N[C@@]1(N)NCC[C@H]1C → CC#N.CC1CCNC1=N

Start (Å)
C 2.957 0.360 -1.690
C 1.803 0.572 -1.093
N 0.726 0.791 -0.571
C 0.258 0.032 0.652
N 1.271 -0.774 1.274
N -0.296 0.965 1.593
C -1.589 1.431 1.059
C -2.039 0.322 0.088
C -0.976 -0.768 0.227
C -0.794 -1.652 -0.990
H 3.829 0.923 -1.400
H 3.021 -0.350 -2.498
H 1.804 -0.225 1.935
H 1.919 -1.147 0.592
H 0.339 1.735 1.760
H -2.288 1.570 1.882
H -1.490 2.380 0.531
H -2.050 0.698 -0.934
H -3.035 -0.051 0.319
H -1.198 -1.387 1.097
H -0.572 -1.058 -1.876
H 0.018 -2.366 -0.837
H -1.701 -2.222 -1.182

Saddle point (Å), 10.8 kcal/mol above the start
C 2.775 -0.027 -1.548
C 1.643 0.689 -1.316
N 0.624 1.180 -0.947
C 0.202 0.004 0.865
N 1.394 -0.560 1.132
N -0.309 0.988 1.631
C -1.627 1.406 1.138
C -2.013 0.317 0.121
C -0.943 -0.770 0.271
C -0.664 -1.589 -0.973
H 3.724 0.406 -1.268
H 2.771 -0.750 -2.349
H 2.018 0.034 1.661
H 1.888 -0.891 0.287
H 0.318 1.697 1.969
H -2.322 1.470 1.973
H -1.551 2.380 0.658
H -1.966 0.722 -0.887
H -3.013 -0.071 0.299
H -1.230 -1.454 1.079
H -0.457 -0.942 -1.821
H 0.187 -2.255 -0.827
H -1.531 -2.205 -1.204

Product (Å), -28.0 kcal/mol from the start
C 2.457 0.230 -1.826
C 1.393 1.206 -1.620
N 0.539 1.964 -1.440
C 0.232 -0.211 1.176
N 1.431 -0.662 1.184
N -0.258 0.955 1.692
C -1.626 1.250 1.287
C -1.920 0.168 0.241
C -0.941 -0.960 0.579
C -0.564 -1.852 -0.586
H 3.421 0.733 -1.820
H 2.322 -0.268 -2.782
H 2.055 -0.014 1.662
H 2.415 -0.497 -1.017
H 0.369 1.691 1.961
H -2.303 1.183 2.140
H -1.695 2.251 0.865
H -1.687 0.555 -0.750
H -2.959 -0.152 0.255
H -1.354 -1.572 1.387
H -0.207 -1.252 -1.422
H 0.225 -2.544 -0.298
H -1.427 -2.424 -0.927

Bond lengths, start to saddle to product (Å; atoms in order): N3–C4 1.51, 2.20, 3.42; N5–H14 1.01, 1.03, 2.42; C1–H14 2.92, 2.21, 1.09